Computed barriers and reaction energies (electronic energies, gas phase; products apart; ±2 kJ/mol)

reactant: C=C1O[C@:1]2([C@H](C)C1=O)[CH2:2][O:3]2
product: C=C1O[C@H:1]([CH:2]=[O:3])[C@H](C)C1=O
bonds: broken C1–O3, C2–H4; formed C1–H4
reaction energy: -57 kJ/mol
barrier: 216 kJ/mol


reactant: C=[C:1]([SiH2:2]N)[CH:3](C)[NH2:4]
product: C=[C:1]=[CH:3]C.N[SiH2:2][NH2:4]
bonds: broken C1–Si2, C3–N4; formed Si2–N4
reaction energy: 54 kJ/mol
barrier: 225 kJ/mol

reactant: C=C([SiH2]N)[CH:1]([CH3:2])[NH2:3]
product: C=C([SiH2]N)[CH:1]=[CH2:2].[NH3:3]
bonds: broken C1–N3, C2–H4; formed N3–H4
reaction energy: 61 kJ/mol
barrier: 306 kJ/mol

reactant: C=[C:1]([SiH2]N)[CH:2](C)[NH2:3]
product: C=[CH:1][SiH2]N.C[CH:2]=[NH:3]
bonds: broken C1–C2, N3–H4; formed C1–H4
reaction energy: 86 kJ/mol
barrier: 314 kJ/mol

reactant: CC(N)[C:2](=[CH2:1])[SiH2:3]N
product: C[C@H](N)[C@H:2]1[CH2:1][Si@@H:3]1N
bonds: broken Si3–H4; formed C1–Si3, C2–H4
reaction energy: 46 kJ/mol
barrier: 315 kJ/mol